Computed reactions, easiest found (gas phase, electronic energies; products apart; closed-shell steps only; machine-learned potential)

reactant: CC1(C)C=COC1=O
product: CC(=O)/C(C)=C\C=O
reaction energy: 16.7 ± 0.3 kcal/mol
barrier: 58.4 ± 0.3 kcal/mol

reactant: CC1(C)C=COC1=O
product: C[C@@]12C[C@@H]1COC2=O
reaction energy: 6.0 ± 0.3 kcal/mol
barrier: 90.8 ± 0.3 kcal/mol

reactant: CC1(C)C=COC1=O
product: C.CC1=C=COC1=O
reaction energy: 82.8 ± 2.0 kcal/mol
barrier: 129.6 ± 0.4 kcal/mol